Isomers, calculated energies in kJ/mol (gas phase, electronic energies; best shapes found; ±1.8 kJ/mol)

| isomer | energy |
|---|---|
| CC1=C(N)C(C(=O)F)CS1 | 0 |
| C=C1SC[C@@H](C(=O)F)[C@@H]1N | 21 |
| C=C(C(=O)F)C(N)C(C)=S | 80 |
| NC1C(=S)CC/C1=C(\O)F | 115 |
| C[C@@]12OC(F)=C(CS1)[C@H]2N | 264 |

---

| isomer | energy |
|---|---|
| CCC(=O)[C@@H]1CC[C@@H](C)O1 | 0 |
| C/C=C/CC(O)(C=O)CC | 50 |
| C=CC(C)O/C=C(\O)CC | 119 |

---

| isomer | energy |
|---|---|
| O=C1C=PC(O)C1 | 0 |
| C#CCC(O)P=O | 106 |
| OC1CC23C=P12O3 | 242 |

---

| isomer | energy |
|---|---|
| C#CCCC(C)([O-])OC | 0 |
| COC1(C)CC[C-]=CO1 | 57 |
| [CH-]=C1CCC(C)(OC)O1 | 57 |
| [CH-]=C=CCC(C)(O)OC | 60 |
| C#CCCC([CH2-])(O)OC | 144 |
| C#CC[CH-]C(C)(O)OC | 144 |